Computed reactions, easiest found (electronic energies, gas phase; reactants and products apart)

C=C1CCC1(F)N=S

| product | barrier (kcal/mol) | reaction energy (kcal/mol) | kind |
|---|---|---|---|
| C#CCC/C(F)=N/S | 33 ± 2 | -14 ± 2 |  |
| C=C1CCSN=C1F | 35 ± 2 | -48 ± 2 | [1,3] shift of a group |
| FC12CC=C1CSN2 | 47 ± 2 | -17 ± 2 |  |
| C=C(F)CCC#[N+][S-] | 55 ± 2 | -22 ± 2 |  |

---

C/C=C\S.C1NC[SiH2]1

| product | barrier (kcal/mol) | reaction energy (kcal/mol) | kind |
|---|---|---|---|
| CC(CS)N1C[SiH2]C1 | 40 ± 1 | -22 ± 1 | addition |
| CCC(S)N1C[SiH2]C1 | 48 ± 1 | -25 ± 1 | addition |

---

C#Cc1cco[si]1C

| product | barrier (kcal/mol) | reaction energy (kcal/mol) | kind |
|---|---|---|---|
| C=C=C1C=CO[Si]1=C | 49 ± 1 | 6 ± 1 | [1,5] hydrogen shift |

---

N[C@H](Cl)[C@H]1NC1=O

| product | barrier (kcal/mol) | reaction energy (kcal/mol) | kind |
|---|---|---|---|
| Cl.N=CC1NC1=O | 28 ± 1 | 16 ± 1 | loss of hydrogen chloride |
| N=CC(N)Cl.[C-]#[O+] | 40 ± 1 | -14 ± 1 | retro-[2+1] cycloaddition |
| O[C@]12N[C@H](Cl)[C@H]1N2 | 68 ± 1 | 18 ± 1 |  |
| N[C@H](Cl)[C@H]1N=C1O | 71 ± 1 | 8 ± 1 | [1,3] hydrogen shift |
| NC(Cl)/C=N\C=O | 72 ± 1 | -14 ± 1 |  |